Partners for C=CCCF: lowest calculated barriers found (gas phase, no zero-point energy; relative to separate molecules; closed-shell steps only; ±0.6 kcal/mol)

| partner | products | barrier (kcal/mol) | reaction energy (kcal/mol) |
|---|---|---|---|
| dimethylborane | CB(C)C(C)CCF | 3.2 | -32.4 |
| formonitrile oxide | FCCC1C=NOC1 | 14.2 | -44.5 |
| hydroxyborane | CC(BO)CCF | 16.2 | -33.9 |
| dimethylamine | CC(CCF)N(C)C | 48.9 | -21.6 |
| water | CC(O)CCF | 55.0 | -16.1 |
| trimethylamine | CC(CCF)CN(C)C | 58.9 | -25.2 |